Easiest reactions found, calculated (gas phase, electronic energies; products in contact; machine-learned potential)

C[C+]1CCC(O)C1
→ C=C(C)CCC=[OH+]: activation energy 59 ± 1 kJ/mol; energy change 28 ± 1 kJ/mol  (ring opening)
→ C[C@H]1CC[C@H]2[OH+][C@@H]12: activation energy 70 ± 1 kJ/mol; energy change 31 ± 1 kJ/mol
→ CC1CCC(=[OH+])C1: activation energy 72 ± 1 kJ/mol; energy change -75 ± 1 kJ/mol
→ C1C[C@H]2C[C@@H]1C[OH+]2: activation energy 109 ± 1 kJ/mol; energy change -34 ± 1 kJ/mol
→ C[C@H]1C[CH+][C@@H](O)C1: activation energy 149 ± 1 kJ/mol; energy change 113 ± 1 kJ/mol  (hydrogen shift)
C[C+]1CCC(C2CCC2)C1
→ CC[C@H]1[C@@H]2CC[C@H]1[C+](C)C2: activation energy 89 ± 2 kJ/mol; energy change -99 ± 2 kJ/mol
→ CC1CC[C+](C2CCC2)C1: activation energy 94 ± 2 kJ/mol; energy change -26 ± 2 kJ/mol  (hydrogen shift)
→ C[C@H]1C[CH+][C@@H](C2CCC2)C1: activation energy 134 ± 2 kJ/mol; energy change 58 ± 2 kJ/mol  (hydrogen shift)
→ [CH+]1CCC(C2CCC2)CC1: activation energy 141 ± 2 kJ/mol; energy change 38 ± 2 kJ/mol
→ C=C(C)C[CH+]CC1CCC1: activation energy 157 ± 2 kJ/mol; energy change 83 ± 2 kJ/mol
→ C[C+]1CCCC1C1CCC1: activation energy 167 ± 2 kJ/mol; energy change -19 ± 2 kJ/mol
C[C+]1CC[C@H]([C@H]2CO2)C1
→ C[C@@H]1[CH+]C[C@@H]([C@H]2CO2)C1: activation energy 90 ± 2 kJ/mol; energy change 53 ± 2 kJ/mol
→ C=C(C)CC[CH+]C1CO1: activation energy 136 ± 2 kJ/mol; energy change 131 ± 2 kJ/mol  (ring opening)
→ C[C@@H]1C[CH+][C@H]([C@H]2CO2)C1: activation energy 155 ± 2 kJ/mol; energy change 70 ± 2 kJ/mol  (hydrogen shift)
→ [CH2+][C@@]1(C)C[C@H]1C[C@H]1CO1: activation energy 194 ± 2 kJ/mol; energy change 100 ± 2 kJ/mol
C=CCC1CC[C+](C)C1
→ C=CC[C+]1CCC(C)C1: activation energy 103 ± 2 kJ/mol; energy change -7 ± 2 kJ/mol  (hydrogen shift)
→ C=CC[C@H]1[CH+]C[C@H](C)C1: activation energy 133 ± 2 kJ/mol; energy change 51 ± 2 kJ/mol  (hydrogen shift)
→ C=CCC1CC[CH+]CC1: activation energy 143 ± 2 kJ/mol; energy change 45 ± 2 kJ/mol
→ C=CCC1(C)C[CH+]CC1: activation energy 183 ± 2 kJ/mol; energy change 51 ± 2 kJ/mol
→ C=C.C[C+]1CC[C@H]2C[C@@H]12: activation energy 204 ± 2 kJ/mol; energy change 59 ± 2 kJ/mol  (loss of ethylene)
C[C+]1CCC(CC#N)C1
→ C[C@]12CC[C@H](CC#[N+]1)C2: activation energy 15 ± 3 kJ/mol; energy change 13 ± 3 kJ/mol  (ring closure (ring of 6))
→ CC1=CC(CC#[NH+])CC1: activation energy 78 ± 3 kJ/mol; energy change -8 ± 3 kJ/mol  ([1,5] hydrogen shift)
→ CC1CC[C+](CC#N)C1: activation energy 103 ± 3 kJ/mol; energy change 56 ± 3 kJ/mol
→ N#CCC1CC[CH+]CC1: activation energy 162 ± 3 kJ/mol; energy change 66 ± 3 kJ/mol
→ C[C@H]1C[CH+][C@H](CC#N)C1: activation energy 165 ± 3 kJ/mol; energy change 98 ± 3 kJ/mol  (hydrogen shift)
→ C[C@H]1CC[CH+][C@@H](C#N)C1: activation energy 204 ± 3 kJ/mol; energy change 94 ± 3 kJ/mol
→ CC1(CC#N)C[CH+]CC1: activation energy 228 ± 3 kJ/mol; energy change 69 ± 3 kJ/mol
C[C+]1CCC(C(N)=O)C1
→ C[C@H]1C=C[C@@H](C(=[NH2+])O)C1: activation energy 55 ± 3 kJ/mol; energy change -76 ± 3 kJ/mol
COC(=O)C1CC[C+](C)C1
→ COC(=O)C1C[CH+]CCC1: activation energy 149 ± 2 kJ/mol; energy change 47 ± 2 kJ/mol
→ C=C(C)CC1CO/C1=[O+]\C: activation energy 151 ± 2 kJ/mol; energy change 79 ± 2 kJ/mol  ([1,6] shift of a group)
C[C+]1CCC(C(C)C)C1
→ CC1CC[C+](C(C)C)C1: activation energy 69 ± 2 kJ/mol; energy change -10 ± 2 kJ/mol
→ CC(C)[C@H]1C[CH+][C@H](C)C1: activation energy 78 ± 2 kJ/mol; energy change 53 ± 2 kJ/mol  ([1,2] hydrogen shift)
→ C[CH+]C[C@H]1CC[C@H](C)C1: activation energy 128 ± 2 kJ/mol; energy change 57 ± 2 kJ/mol
→ C[C+]1CCCC1C(C)C: activation energy 166 ± 2 kJ/mol; energy change -5 ± 2 kJ/mol